Computed reactions, easiest found (gas phase, electronic energies; reactants and products apart; from a machine-learned potential, ±0.03 eV)

product, barrier, reaction energy (eV)

Start: C/N=C/OC(F)(F)F.F
CNC(F)OC(F)(F)F	1.72	-0.55
C/N=C/O.FC(F)(F)F	3.79	-0.22